Easiest calculated reactions found for CN(C)/C=C/C(F)F, by partner (electronic energies, gas phase; relative to separate molecules; closed-shell steps only; ±0.8 kcal/mol)

- formonitrile oxide → CN(C)[C@H]1ON=C[C@@H]1C(F)F (barrier 8.8 kcal/mol, reaction energy -44.4 kcal/mol)
- methylamine → CNC(CC(F)F)N(C)C (barrier 45.4 kcal/mol, reaction energy -15.3 kcal/mol)
- methanol → COC(CC(F)F)N(C)C (barrier 38.4 kcal/mol, reaction energy -15.6 kcal/mol)
- formic acid → CN(C)C(CC(F)F)OC=O (barrier 10.7 kcal/mol, reaction energy -14.5 kcal/mol)
- vinyl alcohol → CN(C)C(CC=O)CC(F)F (barrier 22.4 kcal/mol, reaction energy -25.0 kcal/mol)
- trimethylamine → CN(C)CC(CC(F)F)N(C)C (barrier 78.9 kcal/mol, reaction energy -17.9 kcal/mol)
- silane → CN(C)CC([SiH3])C(F)F (barrier 45.1 kcal/mol, reaction energy -24.3 kcal/mol)